Calculated relative energies of isomers, kcal/mol (gas phase, electronic energies; best shapes found; ±0.6 kcal/mol)

CC1=C(Cl)N(S)NCC1 < CC(C)=C(Cl)CNN=S < C=C(C)C1(Cl)CN[SH]=N1 < CC1(C)SN2NCC21Cl < C=C(C)C1(Cl)CNN1S
0, 2, 11, 18, 19